Calculated reactions (electronic energies, gas phase; relative to the pair in contact; machine-learned potential)

product, barrier (kcal/mol)

Reactions of C=[N+]([O-])[O-].CC#N
C[N+](=O)[O-].[CH2-]C#N	21.2 ± 0.5
CC(=N)O.[C-]#[N+][O-]	46.3 ± 0.5
C=[N+]([O-])OC.[C-]#N	48.8 ± 0.5
C=[N+]([O-])/N=C(/C)[O-]	57.9 ± 0.6

* * *

Reactions of CO.[C-]#CCC=O
CO/C=[C-]/CC=O	28.6 ± 0.3

* * *

Reactions of CC#[N+][SiH3].O
C/C(O)=[NH+]\[SiH3]	44.2 ± 0.3
C#[N+][SiH3].CO	86.5 ± 0.3

* * *

Reactions of C=C[O-].O=C1C=CC(=O)C(Oc2ccccc2)=C1
C=COC1(Oc2ccccc2)C=C([O-])C=CC1=O	13.5 ± 0.7